Calculated reactions, lowest barriers found (gas phase, no zero-point energy; products apart; closed-shell steps only; machine-learned potential)

reaction, barrier, reaction energy (kcal/mol)
CNC(=O)/C(Cl)=C(/C)SC>>C/N=C(O)\C(Cl)=C(\C)SC,47.1 ± 0.7,+13.2 ± 0.7
CNC(=O)/C(Cl)=C(/C)SC>>CNC1=C(Cl)C(C)(SC)O1,52.0 ± 0.7,+34.9 ± 0.7
CNC(=O)/C(Cl)=C(/C)SC>>C/C([S-])=C(\Cl)C(=O)[NH+](C)C,65.4 ± 0.7,+13.4 ± 0.7
CNC(=O)/C(Cl)=C(/C)SC>>CN/C(OC)=C(\Cl)C(C)=S,65.7 ± 0.7,+25.6 ± 0.7
CNC(=O)/C(Cl)=C(/C)SC>>CN=C=O.CS/C(C)=C/Cl,68.2 ± 0.7,+15.4 ± 0.7
C/C=C(\O)C(=O)Cl>>CC=C=O.Cl.[C-]#[O+],42.9 ± 0.5,+26.3 ± 0.5
C/C=C(\CN)NO>>C=CC(=N)CN.O,51.7 ± 0.5,-25.1 ± 0.5
C/C=C(\CN)NO>>CC/C(CN)=N/O,54.7 ± 0.5,-12.8 ± 0.5
C/C=C(\CN)NO>>C/C=C(\[CH-]N)[NH2+]O,71.2 ± 0.5,+51.7 ± 0.5
C/C=C(\CN)NO>>C=N.CC=C=N.O,75.2 ± 0.5,+6.3 ± 0.5
C/C=C(\CN)NO>>C/C=C/NO.C=N,108.0 ± 0.5,+24.8 ± 0.5
S=NC1COC1>>C=[O+]C/C=N/[S-],35.1 ± 2.0,+23.1 ± 2.1
S=NC1COC1>>C=[O+]C/C=N\[S-],40.5 ± 2.2,+22.0 ± 2.1
S=NC1COC1>>[S-]NC1C=[O+]C1,48.1 ± 2.0,+20.9 ± 2.0
S=NC1COC1>>SN=C1COC1,52.4 ± 2.0,-17.9 ± 2.0
S=NC1COC1>>C1OSN2CC12,65.2 ± 2.1,-16.9 ± 2.0